Calculated relative energies of isomers, kcal/mol (gas phase, no zero-point energy; best shapes found; from a machine-learned potential, ±0.5 kcal/mol)

CCC1=CSNC1N < CC/C(C=N)=C/SN < CC/C(C=S)=C/NN < CCC1=CNC1SN
0.0, 8.5, 18.1, 27.2

CNC(=S)C=C=NN < CNC(S)=C=C=NN < C[NH2+]C([S-])=C=C=NN
0.0, 27.5, 42.6

C=C/C=C\C=C=C(C)C < C/C=C\C=C=C=C(C)C < CC=C=CC#CC(C)C
0.0, 7.0, 16.1

CCN(C)[SiH](C)C < CCN(C)C[SiH2]C < CC[NH+](C)[CH-][SiH2]C < CC[NH+](C)C[SiH-]C
0.0, 30.0, 75.6, 76.8